[R]CC(=O)C(=O)CBr ([1,3] hydrogen shift): calculated barriers against R (gas phase, electronic energies; closed-shell steps only; lowest routes found; ±3 kJ/mol)

R = ethyl: CCCC(=O)C(=O)CBr → CC/C=C(\O)C(=O)CBr

| R | barrier (kJ/mol) | reaction energy (kJ/mol) |
|---|---|---|
| silyl | 268 | 15 |
| H | 298 | 19 |
| ethyl | 311 | 7 |
| isopropyl | 313 | 18 |
| tert-butyl | 319 | 15 |